Calculated reaction energies (electronic energies, gas phase; reactants and products apart; closed-shell steps only)

reaction, reaction energy (eV)
C#CC/C(O)=C/C(=O)Cc1ccc(F)cc1 >> C#CCC(=O)/C=C(\O)Cc1ccc(F)cc1  0.02 ± 0.05
CC(=O)CCC(=O)/C=C(\O)S(C)(=O)=O >> CC(=O)CC/C(O)=C/C(=O)S(C)(=O)=O  -0.03 ± 0.04
C=C[C@@H](F)[C@]1([C@@H](F)Cl)C=CO1 >> C=C[C@@H](F)/C(=C/C=O)[C@@H](F)Cl  -0.93 ± 0.03
C=C[C@@H](F)[C@]1([C@@H](F)Cl)C=CO1 >> F/C=C\C[C@H]1C=C([C@@H](F)Cl)O1  -0.03 ± 0.03
C=C[C@@H](F)[C@]1([C@@H](F)Cl)C=CO1 >> F[C@@H]1[C@@H]2C[C@@H]3O[C@@]1([C@@H](F)Cl)[C@H]23  -0.05 ± 0.03
C=C1CC=C1OC >> C=C=C(C=C)OC  0.33 ± 0.01
C=C1CC=C1OC >> C=C1CCC12CO2  0.20 ± 0.01
C=C1CC=C1OC >> COC1=CC=C1C  1.42 ± 0.01
C=C1CC=C1OC >> COC1=C2CC2C1  2.00 ± 0.01
N#CCC(=O)/C=C(\O)F >> N#CC/C(O)=C/C(=O)F  -0.38 ± 0.03
N#CCC(=O)/C=C(\O)F >> N#CCC1=CC(O)(F)O1  1.40 ± 0.03
N#CCC(=O)/C=C(\O)F >> F.N#CCC(=O)C=C=O  0.73 ± 0.03
CCNNCC.ON1CCC1=S >> CCNN(CC)CCN(O)C=S  -1.06 ± 0.04